Easiest reactions found, calculated (gas phase, no zero-point energy; products apart; closed-shell steps only; from a machine-learned potential)

{"reactant": "C=C(C)C(=C)PN", "reactions_kcal_mol": [{"product": "CC1=C(PN)CC1", "barrier": 42, "reaction_energy": 6, "error": 1, "type": "ring closure (ring of 4)"}, {"product": "C=C(C)/C(C)=P\\N", "barrier": 48, "reaction_energy": -6, "error": 1, "type": "[1,3] hydrogen shift"}, {"product": "CC(C)=C1CP1N", "barrier": 48, "reaction_energy": 3, "error": 2}, {"product": "C=C1PNCC1C", "barrier": 88, "reaction_energy": -8, "error": 1}]}
{"reactant": "O=C(F)C1CCSC1", "reactions_kcal_mol": [{"product": "F.O=C=C1CCSC1", "barrier": 64, "reaction_energy": 34, "error": 1, "type": "loss of hydrogen fluoride"}, {"product": "C=C(CCS)C(=O)F", "barrier": 66, "reaction_energy": 16, "error": 1}, {"product": "C=CSC/C=C(\\O)F", "barrier": 75, "reaction_energy": 40, "error": 1}, {"product": "O/C(F)=C1/CCSC1", "barrier": 83, "reaction_energy": 23, "error": 1, "type": "[1,3] hydrogen shift"}, {"product": "FC1CCSC1.[C-]#[O+]", "barrier": 94, "reaction_energy": 17, "error": 1, "type": "loss of carbon monoxide"}, {"product": "OC1(F)[C@@H]2CSC[C@H]21", "barrier": 105, "reaction_energy": 72, "error": 1}]}
{"reactant": "CCNC(C)(C)CCO", "reactions_kcal_mol": [{"product": "C=CC(C)(C)NCC.O", "barrier": 71, "reaction_energy": 13, "error": 1, "type": "loss of water"}, {"product": "C.CC/N=C(/C)CCO", "barrier": 83, "reaction_energy": 12, "error": 2, "type": "loss of methane"}, {"product": "C=C(C)NCC.CCO", "barrier": 91, "reaction_energy": 16, "error": 1, "type": "loss of ethanol"}, {"product": "C=O.CCNC(C)(C)C", "barrier": 92, "reaction_energy": 18, "error": 1, "type": "loss of formaldehyde"}, {"product": "CCNCC(C)CCO", "barrier": 116, "reaction_energy": 3, "error": 1}, {"product": "CCNC(CO)C(C)C", "barrier": 117, "reaction_energy": 2, "error": 1}]}
{"reactant": "C/C=C(\\C)C1(P)CO1", "reactions_kcal_mol": [{"product": "C/C=C(\\C)C(=P)CO", "barrier": 46, "reaction_energy": -14, "error": 1}, {"product": "CC/C(C)=C(/P)C=O", "barrier": 59, "reaction_energy": -25, "error": 2}]}
{"reactant": "BC(=O)CC#CCC", "reactions_kcal_mol": [{"product": "CCC#CCC1BO1", "barrier": 42, "reaction_energy": -17, "error": 1}]}
{"reactant": "CCC(CCO)C(C)C", "reactions_kcal_mol": [{"product": "C=CC(CC)C(C)C.O", "barrier": 70, "reaction_energy": 10, "error": 1, "type": "loss of water"}, {"product": "C=O.CCC(C)C(C)C", "barrier": 92, "reaction_energy": 17, "error": 1, "type": "loss of formaldehyde"}, {"product": "CC.CC(C)/C=C/CO", "barrier": 110, "reaction_energy": 19, "error": 1, "type": "loss of ethane"}, {"product": "C=CC.CCCCCO", "barrier": 112, "reaction_energy": 22, "error": 1, "type": "loss of propene"}]}
{"reactant": "COCC(P)(Cl)[SiH2]C", "reactions_kcal_mol": [{"product": "COCC(=P)[SiH2]C.Cl", "barrier": 47, "reaction_energy": 15, "error": 1, "type": "loss of hydrogen chloride"}, {"product": "CO/C=C(\\P)[SiH2]C.Cl", "barrier": 48, "reaction_energy": 9, "error": 1, "type": "loss of hydrogen chloride"}, {"product": "C=C(Cl)[SiH2]C.COP", "barrier": 56, "reaction_energy": 9, "error": 1}, {"product": "COC/C(P)=[SiH]/C.Cl", "barrier": 71, "reaction_energy": 32, "error": 2, "type": "loss of hydrogen chloride"}, {"product": "COC.C[SiH2]C(=P)Cl", "barrier": 74, "reaction_energy": 23, "error": 1}, {"product": "COC(Cl)(CP)[SiH2]C", "barrier": 83, "reaction_energy": -1, "error": 1}]}
{"reactant": "CCC(C)(O)C(C)(C)C", "reactions_kcal_mol": [{"product": "C/C=C(\\C)C(C)(C)C.O", "barrier": 67, "reaction_energy": 13, "error": 1, "type": "loss of water"}, {"product": "C.CCC(=O)C(C)(C)C", "barrier": 85, "reaction_energy": 4, "error": 1, "type": "loss of methane"}, {"product": "CC(C)C.CCC(C)=O", "barrier": 85, "reaction_energy": 7, "error": 1}, {"product": "CC.CC(=O)C(C)(C)C", "barrier": 86, "reaction_energy": 7, "error": 1, "type": "loss of ethane"}, {"product": "C=C(C)C.CCC(C)O", "barrier": 107, "reaction_energy": 21, "error": 1}, {"product": "C=C(O)C(C)(C)C.CC", "barrier": 110, "reaction_energy": 18, "error": 1, "type": "loss of ethane"}]}